Computed activation energies (electronic energies, gas phase; relative to separate molecules; closed-shell steps only; machine-learned potential)

reactant: C/N=C\CC=S.NSC1=C(Br)C1
product: C=N[C@H](CC=S)[C@@]1(Br)C[C@@H]1SN
barrier: 0.81 ± 0.04 eV

reactant: C/N=C\CC=S.NSC1=C(Br)C1
product: C=N[C@H](CC=S)[C@@]1(SN)C[C@@H]1Br
barrier: 0.91 ± 0.04 eV

reactant: C/N=C\CC=S.NSC1=C(Br)C1
product: C=N[C@H](CC=S)[C@]1(SN)C[C@H]1Br
barrier: 1.02 ± 0.04 eV

reactant: CC(=O)NCSC(=O)CC=O
product: C=NC(C)=O.O=CCC(O)=S
barrier: 1.61 ± 0.03 eV

reactant: CC(=O)NCSC(=O)CC=O
product: C.O=C=NCSC(=O)CC=O
barrier: 3.85 ± 0.03 eV

reactant: C=C1CCNC(=C)O1
product: C=C1CCN=C(C)O1
barrier: 2.34 ± 0.02 eV

reactant: C=C1CCNC(=C)O1
product: C=C=NCCC(C)=O
barrier: 2.53 ± 0.03 eV

reactant: C=C1CCNC(=C)O1
product: C=C=NCCC(=C)O
barrier: 2.91 ± 0.03 eV

reactant: C=C1CCNC(=C)O1
product: C#CNCCC(=C)O
barrier: 2.92 ± 0.02 eV

reactant: C=C1CCNC(=C)O1
product: C#CCCNC(C)=O
barrier: 2.92 ± 0.02 eV

reactant: C=C1CCNC(=C)O1
product: C=CC(=C)OC(=C)N
barrier: 3.06 ± 0.02 eV

reactant: C=C1CCNC(=C)O1
product: C=C1CC(=O)CCN1
barrier: 3.08 ± 0.02 eV

reactant: C=C1CCNC(=C)O1
product: C#CCCNC(=C)O
barrier: 3.43 ± 0.02 eV

reactant: C=C1CCNC(=C)O1
product: C=C=CCNC(=C)O
barrier: 3.75 ± 0.02 eV

reactant: CC(=N)CC1CC1
product: C=CCC.CC#N
barrier: 2.77 ± 0.02 eV

reactant: CC(=N)CC1CC1
product: C/C(N)=C\C1CC1
barrier: 2.88 ± 0.02 eV

reactant: CC(=N)CC1CC1
product: C=C(N)CC1CC1
barrier: 2.95 ± 0.02 eV

reactant: CC(=N)CC1CC1
product: C/C=C/CC(C)=N
barrier: 3.09 ± 0.09 eV

reactant: CC(=N)CC1CC1
product: C1=CC1.C=C(C)N
barrier: 3.38 ± 0.02 eV

reactant: CC(=N)CC1CC1
product: C.N#CCC1CC1
barrier: 4.33 ± 0.02 eV

reactant: CC(=N)CC1CC1
product: CC#N.CC1CC1
barrier: 4.33 ± 0.03 eV

reactant: CNN(C)C=O.O=C[C@H]1N[C@@H]1Cl
product: CN[NH+](C)C=O.O=CC1C=N1.[Cl-]
barrier: 1.87 ± 0.04 eV

reactant: CCC(=O)SC
product: CCC(=S)OC
barrier: 2.78 ± 0.02 eV

reactant: CCC(=O)SC
product: CC=C=O.CS
barrier: 2.92 ± 0.02 eV

reactant: CCC(=O)SC
product: C/C=C(/O)SC
barrier: 3.07 ± 0.02 eV

reactant: CCC(=O)SC
product: C/C=C(\O)SC
barrier: 3.21 ± 0.02 eV

reactant: CCC(=O)SC
product: CSC1(O)CC1
barrier: 3.85 ± 0.09 eV

reactant: CCC(=O)SC
product: CS.O=C1CC1
barrier: 4.05 ± 0.02 eV

reactant: CCC(=O)SC
product: CSCC(C)=O
barrier: 4.18 ± 0.02 eV

reactant: B.c1ccc(-c2ccc[nH]2)cc1
product: B[C@@H]1C=C[C@@H](c2ccc[nH]2)C=C1
barrier: 1.50 ± 0.04 eV

reactant: B.c1ccc(-c2ccc[nH]2)cc1
product: [BH2-]1C2(C=CCC=C2)C12C=CC=[NH+]2
barrier: 1.69 ± 0.04 eV

reactant: B.c1ccc(-c2ccc[nH]2)cc1
product: [BH2-]1[C@H]2/C(=C3\C=CC=CC3)[NH+]=C[C@@H]12
barrier: 2.22 ± 0.04 eV

reactant: B.c1ccc(-c2ccc[nH]2)cc1
product: [BH2-]1[C@]2(C=CC=CC2)[C@]12C=CC=[NH+]2
barrier: 2.66 ± 0.10 eV

reactant: CCCN(CO)C(C)POC
product: C=O.CCCNC(C)POC
barrier: 1.93 ± 0.03 eV

reactant: CCCN(CO)C(C)POC
product: C.CCCN(/C=P/OC)CO
barrier: 3.64 ± 0.09 eV

reactant: CCC(=C=C(N)N)OC
product: CC/C(=C\C(=N)N)OC
barrier: 1.72 ± 0.03 eV

reactant: CCC(=C=C(N)N)OC
product: C=O.CCC#CC(N)N
barrier: 2.30 ± 0.03 eV

reactant: CCC(=C=C(N)N)OC
product: CCC(=C=C([NH-])[NH3+])OC
barrier: 2.33 ± 0.03 eV

reactant: CCC(=C=C(N)N)OC
product: CCC(=O)C(C)=C(N)N
barrier: 2.62 ± 0.03 eV

reactant: CCC(=C=C(N)N)OC
product: C=C.COC#CC(N)N
barrier: 3.14 ± 0.03 eV

reactant: CCC(=C=C(N)N)OC
product: CC.COC#CC(=N)N
barrier: 3.73 ± 0.03 eV

reactant: COCC(=O)SCC(=O)O
product: COCC1(O)OC(=O)CS1
barrier: 2.14 ± 0.03 eV

reactant: COCC(=O)SCC(=O)O
product: CO/C=C1\OC(O)(O)CS1
barrier: 2.48 ± 0.03 eV

reactant: COCC(=O)SCC(=O)O
product: COCC(=O)SC=C(O)O
barrier: 3.07 ± 0.03 eV

reactant: COCC(=O)SCC(=O)O
product: CO/C=C(/O)SCC(=O)O
barrier: 3.15 ± 0.03 eV

reactant: COCC(=O)SCC(=O)O
product: COCC(=O)SC.O=C=O
barrier: 3.30 ± 0.03 eV

reactant: C=C1CCC(F)(F)C(=C)O1
product: C=C1CC=C(F)C(=C)O1.F
barrier: 2.93 ± 0.03 eV

reactant: C=C1CCC(F)(F)C(=C)O1
product: C#CCCC(F)(F)C(C)=O
barrier: 3.19 ± 0.03 eV

reactant: C=C1CCC(F)(F)C(=C)O1
product: C#CC(F)(F)CCC(C)=O
barrier: 3.34 ± 0.03 eV

reactant: C=C1CCC(F)(F)C(=C)O1
product: C#CCCC(F)(F)C(=C)O
barrier: 3.36 ± 0.03 eV

reactant: C=C1CCC(F)(F)C(=C)O1
product: C=C1C(F)(F)CCC12CO2
barrier: 3.40 ± 0.09 eV

reactant: C=C1CCC(F)(F)C(=C)O1
product: C#CC(F)(F)CCC(=C)O
barrier: 3.51 ± 0.03 eV

reactant: C=C1CCC(F)(F)C(=C)O1
product: C=C=CCC(F)(F)C(=C)O
barrier: 3.75 ± 0.03 eV

reactant: C/C=C(\C)C(C)(C)NNC
product: CCC1(C)N(NC)C1(C)C
barrier: 2.82 ± 0.03 eV